Calculated reactions (electronic energies, gas phase; products apart; closed-shell steps only; machine-learned potential, ±0.6 kcal/mol)

OC1=[CH:1][CH2:2]C(S)=C1>>OC1=CC(S)=[CH:2][CH2:1]1
broken C2-H3; formed C1-H3
barrier 34.4 kcal/mol, ΔE 0.6 kcal/mol

OC1=C[CH2:1][C:2](S)=C1>>OC1=C[CH:2](S)[CH:1]=C1
broken C1-H3; formed C2-H3
barrier 35.0 kcal/mol, ΔE 2.3 kcal/mol

SC1=CC([OH:1])=[CH:2]C1>>SC1=CC(=[O:1])[CH2:2]C1
broken O1-H3; formed C2-H3
barrier 59.8 kcal/mol, ΔE -15.4 kcal/mol

SC1=[CH:3][C:2]([OH:1])=CC1>>SC(CC=[C:2]=[O:1])=[CH2:3]
broken O1-H4, C2-C3; formed C3-H4
barrier 87.2 kcal/mol, ΔE 14.5 kcal/mol

---

C[C@@]12CC(=O)O[C@]1(N)[P:1]2[N:2]=[NH:3]>>C[C@@]12CC(=O)O[C@]1(N)[PH:1]2.[N:2]#[N:3]
broken P1-N2, N3-H4; formed P1-H4
barrier 31.0 kcal/mol, ΔE -48.8 kcal/mol

C[C@@:1]12[C@@](N)(OC(=O)[CH2:2]1)[P:3]2N=[NH:4]>>C[C:1]1=[CH:2]C(=O)OC1(N)/[P:3]=N/[NH2:4]
broken C1-P3, C2-H5; formed N4-H5
barrier 39.6 kcal/mol, ΔE -8.6 kcal/mol

C[C@]12CC(=[O:1])[O:2][C@@:3]1([NH2:4])P2N=N>>CC1(CC([OH:1])=[O:2])P(N=N)[C:3]1=[NH:4]
broken O2-C3, N4-H5; formed O1-H5
barrier 49.1 kcal/mol, ΔE 19.4 kcal/mol

N[C@@]12OC(=O)C[C@:2]1([CH3:1])[P:3]2N=[NH:4]>>NC1(/[P:3]=N/[NH2:4])OC(=O)C[C:2]1=[CH2:1]
broken C1-H5, C2-P3; formed N4-H5
barrier 58.1 kcal/mol, ΔE -1.1 kcal/mol

C[C@@:1]12CC(=O)O[C@:2]1([NH2:3])P2N=N>>C[CH:1]1CC(=O)O[C:2](=[NH:3])P1N=N
broken C1-C2, N3-H4; formed C1-H4
barrier 98.3 kcal/mol, ΔE -4.3 kcal/mol

---

CCC1=C[N:1](C)C[SiH2:2]O1>>CCC1=C[NH+:1](C)C[SiH-:2]O1
broken Si2-H3; formed N1-H3
barrier 60.4 kcal/mol, ΔE 42.3 kcal/mol

CN1C=C(C[CH3:1])O[SiH2:3][CH2:2]1>>CN(/C=C1/C[CH2:1][SiH2:3]O1)[CH3:2]
broken C1-H4, C2-Si3; formed C1-Si3, C2-H4
barrier 113.7 kcal/mol, ΔE 5.7 kcal/mol